Calculated reactions (electronic energies, gas phase; relative to separate molecules; from a machine-learned potential)

Reactions of C=C(F)/C(N)=C\OC

| product | barrier (kJ/mol) | kind |
|---|---|---|
| C=[O+][CH-]/C(N)=C(\C)F | 186 ± 2 | [1,6] hydrogen shift |
| COC1CC(F)=C1N | 194 ± 2 | ring closure (ring of 4) |
| CC/C(F)=C(/N)C=O | 199 ± 9 | [1,5] shift of a group |
| C=C(F)C(=N)COC | 262 ± 2 | [1,3] hydrogen shift |

Reactions of CC1OC(=O)S1.Cn1nc[nH]c1=O

| product | barrier (kJ/mol) | kind |
|---|---|---|
| CC1OC(=O)S1.Cn1ncnc1O | 191 ± 4 | hydrogen shift, carried by another molecule |

Reactions of C=C(O)[C@@](C)(Cl)C[C@@](C)(F)Cl

| product | barrier (kJ/mol) | kind |
|---|---|---|
| C=C(O)/C(C)=C/C(C)(F)Cl.Cl | 166 ± 3 | loss of hydrogen chloride |
| C=C(O)C(C)(Cl)/C=C(\C)F.Cl | 219 ± 3 | loss of hydrogen chloride |
| C=C(F)CC(C)(Cl)C(=C)O.Cl | 223 ± 3 | loss of hydrogen chloride |
| C=C(O)C(=C)CC(C)(F)Cl.Cl | 224 ± 3 | loss of hydrogen chloride |
| CC(=O)[C@@](C)(Cl)C[C@@](C)(F)Cl | 254 ± 3 | [1,3] hydrogen shift |
| C=C(Cl)CC(C)(Cl)C(=C)O.F | 269 ± 3 | loss of hydrogen fluoride |
| C#C[C@@](C)(Cl)C[C@@](C)(F)Cl.O | 342 ± 3 | loss of water |

Reactions of C=C(C)C(=O)C(F)(F)Cl

| product | barrier (kJ/mol) | kind |
|---|---|---|
| CC1=C(C(F)(F)Cl)OC1 | 225 ± 3 | ring closure (ring of 4) |
| C/C(CF)=C1\OC1(F)Cl | 322 ± 3 |  |